Easiest reactions found, calculated (electronic energies, gas phase; relative to the pair in contact; products in contact; closed-shell steps only)

reaction, barrier, reaction energy (kJ/mol)
C#CCCCl.[C-]#N -> C#N.[C-]#CCCCl | 60 ± 2 | 57 ± 2
C#CCCCl.[C-]#N -> [C-]#[N+]CCC#C.[Cl-] | 86 ± 2 | -57 ± 2
C#CCCCl.[C-]#N -> N#C/C=[C-]\CCCl | 86 ± 2 | -12 ± 2
C#CCCCl.[C-]#N -> [CH-]=C(C#N)CCCl | 88 ± 2 | -7 ± 2
C#CCCCl.[C-]#N -> C#CCCC#N.[Cl-] | 239 ± 2 | -137 ± 2
C[O-].ClCCl -> CO.Cl[CH-]Cl | 3 ± 1 | -11 ± 2
CC#[O+].FC(F)(F)CCl -> C=C=[OH+].FC(F)(F)CCl | 243 ± 3 | 152 ± 3
CC#[O+].FC(F)(F)CCl -> F[C+](F)CCl.O=CCF | 305 ± 3 | 210 ± 3
C#CCCCl.CC#[O+] -> CC1=[O+]C(CCl)C=C1 | 104 ± 2 | -200 ± 2
C#CCCCl.CC#[O+] -> C=C=[O+]C(=C)CCCl | 132 ± 2 | 60 ± 2
C#CCCCl.CC#[O+] -> CC1=[O+]C=C1CCCl | 146 ± 3 | 43 ± 2
C#CCCCl.CC#[O+] -> CC(=[OH+])C#CCCCl | 155 ± 2 | -55 ± 2
C#CCCCl.CC#[O+] -> C=C=[O+]/C=C/CCCl | 166 ± 2 | 81 ± 2
C#CCCCl.CC#[O+] -> [O+]#CC/C=C/CCCl | 198 ± 2 | -97 ± 2
CP(C)CCl.[OH-] -> CP(C)[CH-]Cl.O | 20 ± 2 | -6 ± 2
CP(C)CCl.[OH-] -> O.[CH2-]P(C)CCl | 43 ± 2 | 22 ± 2
CP(C)CCl.[OH-] -> CP(C)CO.[Cl-] | 44 ± 2 | -190 ± 2
CP(C)CCl.[OH-] -> C=P(C)(C)O.[Cl-] | 75 ± 2 | -224 ± 2
CP(C)CCl.[OH-] -> C=PC.CO.[Cl-] | 309 ± 2 | -55 ± 2
C[O-].Cc1ccc(CCl)cc1 -> CO.Cc1ccc([CH-]Cl)cc1 | 20 ± 3 | 1 ± 3
O=[N+]=O.OCCCCl -> O=[N+](O)C(Cl)CCO | 231 ± 2 | -136 ± 2
COCCCl.O=N[O-] -> COCCON=O.[Cl-] | 76 ± 3 | -29 ± 2
COCCCl.O=N[O-] -> C=COC.O=NO.[Cl-] | 127 ± 2 | -49 ± 2
COCCCl.O=N[O-] -> C=C.C=O.O=NO.[Cl-] | 299 ± 2 | 3 ± 2